Easiest reactions found, calculated (electronic energies, gas phase; reactants and products apart; closed-shell steps only; from a machine-learned potential, ±0.03 eV)

**C[C@H]1CC(=N)CN1[C@@H](O)F**
* CC1CC(=N)CN1C=O.F, barrier 0.88 eV, ΔE -0.14 eV
* CC1CC(=N)CN1.O=CF, barrier 1.58 eV, ΔE +0.44 eV
* C=NC(C)CC=N.O=CF, barrier 3.17 eV, ΔE +1.13 eV
* C[C@@H](CC#N)N(C)[C@@H](O)F, barrier 4.18 eV, ΔE +0.06 eV
* CC(C)N1CC(=N)OC1F, barrier 4.21 eV, ΔE -0.07 eV

**CC(=O)SC(C)C(=O)O**
* C[C@H]1S[C@](C)(O)OC1=O, barrier 2.12 eV, ΔE +0.30 eV
* CC(=O)OC(=O)C(C)S, barrier 2.22 eV, ΔE +0.39 eV
* C=CC(=O)O.CC(O)=S, barrier 2.36 eV, ΔE +1.16 eV
* CC(=S)OC(C)C(=O)O, barrier 2.61 eV, ΔE +0.54 eV
* CC(=O)SC(C)=C(O)O, barrier 3.23 eV, ΔE +0.87 eV

**O=C1N=C(CO)CCO1**
* C=C(CO)N=C=O.C=O, barrier 2.17 eV, ΔE +1.37 eV
* O=C=NC(CO)CC=O, barrier 2.65 eV, ΔE +0.09 eV
* O=C=N/C(=C\CO)CO, barrier 2.81 eV, ΔE +0.55 eV
* O=C1N/C(=C/O)CCO1, barrier 2.82 eV, ΔE -0.18 eV
* O=CC/C(CO)=N\C=O, barrier 3.31 eV, ΔE +0.74 eV
* C=C/C(CO)=N\C(=O)O, barrier 3.42 eV, ΔE +0.19 eV
* OCC1=CCOC(O)=N1, barrier 3.76 eV, ΔE +0.41 eV

**CCN1CC1=O.OC/C=C\CF**
* CCN1C[C@]1(O)[C@H](/C=C\F)CO, barrier 1.43 eV, ΔE -0.87 eV

**N[C@H]1N2C[C@@]12N=O**
* N=CC1(N=O)CN1, barrier 0.96 eV, ΔE -0.89 eV
* N/C=N\CC#[N+][O-], barrier 0.99 eV, ΔE -1.79 eV
* C=NC(N)C#[N+][O-], barrier 1.26 eV, ΔE -1.26 eV
* C=C(N=O)/N=C/N, barrier 1.28 eV, ΔE -1.84 eV
* C=N/C(=C/N)N=O, barrier 1.35 eV, ΔE -1.70 eV

**C=CC(=O)S.N=CON**
* C=CC(O)(S)/N=C/ON, barrier 1.95 eV, ΔE -0.03 eV
* N=CONCCC(=O)S, barrier 2.06 eV, ΔE -0.89 eV
* CC(NOC=N)C(=O)S, barrier 2.17 eV, ΔE -0.93 eV
* NO/C=N/C/C=C(/O)S, barrier 2.35 eV, ΔE 0.00 eV
* C=CC(=S)ONCON, barrier 2.95 eV, ΔE +1.51 eV